Calculated reactions (electronic energies, gas phase; products apart; ±0.3 kcal/mol)

reactant: C[O:1][C:2](C)(C1C=C1)[OH:3]
product: C[C:2](C1C=C1)=[O:3].C[OH:1]
bonds: broken O1–C2, O3–H4; formed O1–H4
barrier: 43.0 kcal/mol
reaction energy: 8.6 kcal/mol

reactant: CO[C:1](C)([OH:2])[CH:3]1C=[CH:4]1
product: C1=[CH:3][CH2:4]1.CO[C:1](C)=[O:2]
bonds: broken C1–C3, O2–H5; formed C4–H5
barrier: 43.8 kcal/mol
reaction energy: -0.8 kcal/mol

reactant: CO[C:1](C1C=C1)([CH3:2])[OH:3]
product: CO[C:1](C1C=C1)=[CH2:2].[OH2:3]
bonds: broken C1–O3, C2–H4; formed O3–H4
barrier: 62.1 kcal/mol
reaction energy: 16.8 kcal/mol

reactant: COC(C)(C1[CH:2]=[CH:3]1)[OH:1]
product: CO[C@@]1(C)[C@@H]2[CH2:2][C@@H:3]2[O:1]1
bonds: broken O1–H4; formed O1–C3, C2–H4
barrier: 64.0 kcal/mol
reaction energy: -11.3 kcal/mol

reactant: C[O:1][C:2](O)(C1C=C1)[CH3:3]
product: C[OH:1].O[C:2](C1C=C1)=[CH2:3]
bonds: broken O1–C2, C3–H4; formed O1–H4
barrier: 65.1 kcal/mol
reaction energy: 20.7 kcal/mol

reactant: CO[C:1](C1C=C1)([CH3:2])[OH:3]
product: CO[C:1](C1C=C1)=[O:3].[CH4:2]
bonds: broken C1–C2, O3–H4; formed C2–H4
barrier: 85.8 kcal/mol
reaction energy: -6.8 kcal/mol